Calculated start, saddle point and product (gas phase, no zero-point energy; ±0.5 kcal/mol)

C/C(=C\N)B(N)O → C/C=C\N.NB=O

Reactant (Å):
C 0.86 -0.09 -1.27
C -0.01 0.16 -0.07
C 0.34 1.14 0.79
N 1.41 2.01 0.62
B -1.24 -0.73 0.26
N -1.39 -2.01 -0.32
O -2.25 -0.34 1.11
H 1.82 -0.54 -1.00
H 1.07 0.84 -1.81
H 0.38 -0.76 -1.98
H -0.24 1.34 1.68
H 1.77 2.42 1.46
H 2.14 1.69 0.01
H -2.19 -2.59 -0.12
H -0.69 -2.44 -0.89
H -2.20 0.58 1.35

Transition state (Å), 57.0 kcal/mol above it:
C 0.34 0.35 -1.50
C -0.25 0.31 -0.12
C 0.39 0.95 0.91
N 1.55 1.63 0.82
B -1.31 -0.89 0.40
N -0.97 -2.25 0.18
O -2.39 -0.30 0.87
H 1.27 -0.22 -1.57
H 0.56 1.37 -1.83
H -0.35 -0.08 -2.23
H -0.06 0.95 1.90
H 1.92 2.13 1.60
H 2.03 1.69 -0.06
H -1.62 -2.98 0.37
H -0.05 -2.56 -0.09
H -1.46 0.58 0.18

Product (Å), at 20.1 kcal/mol:
C -0.31 0.52 -1.70
C -0.38 1.29 -0.42
C 0.51 1.25 0.57
N 1.65 0.41 0.62
B -1.61 -1.49 0.68
N -0.37 -1.84 1.16
O -2.72 -1.21 0.26
H 0.48 -0.23 -1.70
H -0.15 1.18 -2.55
H -1.25 -0.01 -1.87
H 0.34 1.82 1.47
H 2.36 0.76 1.24
H 2.05 0.24 -0.29
H -0.18 -2.74 1.53
H 0.43 -1.21 1.09
H -1.24 1.93 -0.28

Changing bonds at start, saddle and product (Å; atoms numbered as listed): C2-B5 1.56, 1.69, 3.23; O7-H16 0.96, 1.45, 3.51; C2-H16 2.63, 1.28, 1.08